Loss of water, calculated barrier and reaction energy (gas phase, no zero-point energy; products apart; closed-shell steps only; from a machine-learned potential, ±0.6 kcal/mol)

(barrier, reaction energy; kcal/mol)
C=CC(O)(S)CCC | C=CC(=S)CCC.O | 40 | 8
CC(O)=C=C(N)C1CN1 | CC#CC(=N)C1CN1.O | 43 | 11
O=C/N=C/C(O)O | O.O=C/C=N/C=O | 49 | 14
CCC[Si](F)(F)C(C)(C)O | C=C(C)[Si](F)(F)CCC.O | 54 | 10
CC(O)(C[SiH3])NO | CNC(=O)C[SiH3].O | 63 | -40
CCC(=S)OCN(C)O | CCC(=S)O/C=N\C.O | 65 | -24
CCC(=S)OCN(C)O | C=NCOC(=S)CC.O | 69 | -20
CC(O)(Cl)N=C(CO)CO | CC1(Cl)N=C(CO)CO1.O | 69 | -4
COC(=O)OCCCO | C=CCOC(=O)OC.O | 70 | 13
C=CC(F)C(=N)C(C)(C)O | C=CC(F)C(=N)C(=C)C.O | 72 | 14
C/N=C(\OC)C(C)O | C=C/C(=N/C)OC.O | 73 | 17
COC(=O)OCCO | C=COC(=O)OC.O | 76 | 13
OC1(F)CCNCO1 | FC1=CCNCO1.O | 77 | 29
COC(=O)OCCC(=O)O | COC(=O)OCC=C=O.O | 79 | 37
COC(C#N)OCO | N#CC1OCCO1.O | 94 | -2